Isomers, calculated energies in kJ/mol (gas phase, no zero-point energy; best shapes found; machine-learned potential, ±3 kJ/mol)

C[O+](CO)C[SiH3] < COC[OH+]C[SiH3] < C[OH+]COC[SiH3]
0, 18, 25

---

C[C@H]1N[Si@H](O)[C@](C)(Cl)S1 < C[C@H]1N[SiH2]OC[C@H](Cl)S1 < C[C@H]1N[SiH2]OC[C@@H](Cl)S1 < C=C(Cl)SC(C)N[SiH2]O
0, 94, 97, 119